Calculated reactions, lowest barriers found (gas phase, electronic energies; products apart; closed-shell steps only; from a machine-learned potential)

reaction, barrier, reaction energy (kcal/mol)
C=C(C)C=C=N>>CC1=CC(=N)C1,37.0 ± 0.4,-1.0 ± 0.4
C=C(C)C=C=N>>CC(C)=CC#N,39.0 ± 0.5,-27.4 ± 0.4
C=C(C)C=C=N>>CC1=C[C]NC1,43.8 ± 0.4,12.4 ± 0.4
C=C(C)C=C=N>>CC1=C[NH2+][C-]=C1,74.8 ± 0.4,38.2 ± 0.4
C=C(C)C=C=N>>C#CN.C=C=C,80.8 ± 0.4,55.2 ± 0.4
C=C(C)C=C=N>>C#CC.C#CN,81.6 ± 0.4,53.8 ± 0.4
C=C1C(N)=CSC1O>>C=C(C=O)C(N)C=S,54.2 ± 0.6,14.7 ± 0.6
C=C1C(N)=CSC1O>>N/C(C=S)=C1\CC1O,59.1 ± 0.6,33.5 ± 0.6
C=C1C(N)=CSC1O>>CC1=C([NH-])C=[S+]C1O,65.6 ± 0.6,40.5 ± 2.1
CNCC1CCS1>>C[NH+]1CCC([S-])C1,56.8 ± 0.5,6.7 ± 0.5
CNCC1CCS1>>CN/C=C/CCS,57.6 ± 2.1,-2.7 ± 0.5
CC#CC(=C=N)CCC>>CC=C=C(C#N)CCC,55.9 ± 0.6,-23.9 ± 0.6
CC#CC(=C=N)CCC>>CC#CC1(CCC)C=N1,62.6 ± 0.6,17.7 ± 0.6
CC#CC(=C=N)CCC>>C=CC.CC=C=C=C=N,64.0 ± 0.6,32.7 ± 0.7
CCC(C)C(CN)CN>>C=C(CN)C(C)CC.N,72.0 ± 0.7,11.1 ± 0.6
CCC(C)C(CN)CN>>C=CC(CN)CN.CC,92.2 ± 2.1,21.9 ± 0.6
CCC(C)C(CN)CN>>C=N.CCC(C)CCN,107.2 ± 0.6,20.8 ± 0.6
C=C(C)NSC(C)=O>>CC(=N)COC(C)=S,45.0 ± 0.6,0.3 ± 0.6
C=C(C)NSC(C)=O>>C=C1OC(C)(C)NS1,46.5 ± 0.6,4.9 ± 0.6
C=C(C)NSC(C)=O>>C=C=O.CC(C)=[NH+][S-],54.6 ± 0.6,31.4 ± 0.6
C=C(C)NSC(C)=O>>CC1=NSC(C)(O)C1,54.7 ± 0.6,-9.0 ± 0.6
C=C(C)NSC(C)=O>>C=C1CC(C)(O)SN1,59.0 ± 0.6,6.5 ± 0.6
C=C(C)NSC(C)=O>>C=C(C)NSC(=C)O,71.7 ± 0.6,18.6 ± 0.6